Easiest reactions found, calculated (electronic energies, gas phase; relative to separate molecules; from a machine-learned potential, ±0.8 kcal/mol)

# C#CCCN=C=O.c1ccncc1

| product | reaction energy (kcal/mol) | barrier (kcal/mol) | kind |
|---|---|---|---|
| O=C=NCCC1=C[C@H]2C=C[C@@H]1N=C2 | -12.7 | 34.6 | [4+2] cycloaddition |
| O=C=NCCC#CC1C=CCC=N1 | 8.3 | 50.1 | addition |


# C=CCN=C=O.c1cc[nH]c1

| product | reaction energy (kcal/mol) | barrier (kcal/mol) | kind |
|---|---|---|---|
| C=CCNC(=O)C1C=CN=C1 | -1.7 | 44.9 | addition |
| C[C@H](CN=C=O)[C@@H]1C=CN=C1 | -8.4 | 48.6 | addition |
| O=C=NCCCn1cccc1 | -21.6 | 71.6 | addition |


# CCCN=C=O.c1cc[nH]c1

| product | reaction energy (kcal/mol) | barrier (kcal/mol) | kind |
|---|---|---|---|
| CC/C=N\C(=O)C1CC=CN1 | 10.3 | 43.4 | addition |
| CC/C=N/C(=O)C1C=CNC1 | 11.6 | 48.1 | addition |
| CCCNC(=O)c1cc[nH]c1 | -21.5 | 53.0 | addition |


# N#CCCN=C=O.c1cc[nH]c1

| product | reaction energy (kcal/mol) | barrier (kcal/mol) | kind |
|---|---|---|---|
| N#CC/C=N\C(=O)C1CC=CN1 | 11.5 | 41.9 | addition |
| N#CC/C=N/C(=O)C1C=CNC1 | 12.6 | 45.6 | addition |
| N#CC/C=N/C(=O)C1CC=CN1 | 11.4 | 45.8 | addition |
| N#CC[C@H](N=C=O)[C@H]1C=CCN1 | 0.5 | 64.2 | addition |
| N#CCC/N=C(\O)C1C=C=CN1 | 65.5 | 93.0 | addition |


# O=C=NCF.c1cc[nH]c1

| product | reaction energy (kcal/mol) | barrier (kcal/mol) | kind |
|---|---|---|---|
| O=C(/N=C\F)C1C=CNC1 | 8.3 | 43.1 | addition |
| O/C(=N/CF)C1C=CN=C1 | 13.3 | 54.5 | addition |
| O=C=N[C@H](F)[C@H]1C=CCN1 | -2.8 | 68.2 | addition |


# O=C=NCBr.c1cc[nH]c1

| product | reaction energy (kcal/mol) | barrier (kcal/mol) | kind |
|---|---|---|---|
| C=NC(=O)[C@H]1NC=C[C@H]1Br | 10.1 | 34.9 |  |
| O=C(NCBr)n1cccc1 | -22.4 | 37.9 | addition |
| O=C(/N=C\Br)C1CC=CN1 | 8.7 | 39.9 | addition |
| O=C(/N=C\Br)C1C=CNC1 | 11.2 | 41.1 | addition |
| O/C(=N/CBr)n1cccc1 | -4.4 | 48.5 | addition |
| O/C(=N/CBr)C1C=CN=C1 | 11.8 | 53.3 | addition |